[4+2] cycloaddition: 25 computed examples (electronic energies, gas phase; relative to separate molecules; closed-shell steps only)

barrier, reaction energy in kcal/mol
N#CCC1CO1.c1ccncc1 | C1=C[C@@H]2C=N[C@H]1N=C2C[C@H]1CO1 | 41 ± 1 | 15 ± 1
C#N.Nc1ccc(C2CO2)cc1 | NC1=C[C@@H]2C=N[C@H]1C=C2[C@H]1CO1 | 46 ± 1 | 23 ± 1
N#CC1CO1.c1cc[nH]c1 | C1=C[C@@H]2N[C@H]1N=C2[C@H]1CO1 | 34 ± 1 | 18 ± 1
C=CO.N#Cc1ccc(C2CO2)cc1 | O[C@@H]1CN=C=C2C=CC([C@H]3CO3)=C[C@H]21 | 61 ± 1 | 46 ± 1
C1=CCC=C1.N#CC1CO1 | C1=C[C@H]2C[C@@H]1C([C@H]1CO1)=N2 | 25 ± 1 | -8 ± 1
C=P.N#Cc1ccc(C2CO2)cc1 | C1=NPC[C@@H]2C=C([C@H]3CO3)C=CC=12 | 35 ± 2 | 22 ± 1
C#CCC1CO1.C=C/C=C/OC | CO[C@@H]1C=CCC=C1C[C@@H]1CO1 | 26 ± 1 | -54 ± 1
C=CC1CO1.C=CC=C | C1=CC[C@@H]([C@@H]2CO2)CC1 | 23 ± 1 | -44 ± 1
C=C(F)C(C)=O.NC1=C(N=O)C1 | CC(=O)[C@@]1(F)C[C@]2(N)CC2=NO1 | 15 ± 1 | -47 ± 1
C#N.c1ccc(OC2CO2)cc1 | C1=C[C@@H]2C=N[C@H]1C=C2O[C@H]1CO1 | 46 ± 1 | 24 ± 1
C/N=C(/Cl)C#N.C=C=C=CSS | C/N=C(/Cl)C1=NC(SS)C#CC1 | 32 ± 1 | 3 ± 1
C=P.c1coc(C2CO2)c1 | C1=C[C@@]2([C@@H]3CO3)CP[C@@H]1O2 | 9 ± 1 | -20 ± 1
C1=CCC=C1.N#CC1CO1 | C1=C[C@H]2C[C@@H]1C([C@@H]1CO1)=N2 | 25 ± 1 | -5 ± 1
Cc1ccc(C2CO2)cc1.c1c[nH]cn1 | CC1=C[C@@H]2C([C@@H]3CO3)=C[C@H]1[C@H]1NC=N[C@H]12 | 42 ± 1 | 15 ± 1
N#CCC1CO1.c1ccncc1 | C1=C[C@@H]2N=C[C@H]1N=C2C[C@@H]1CO1 | 42 ± 1 | 16 ± 1
C=CC1CO1.Oc1ccccc1 | O[C@]12C=C[C@H](C=C1)[C@@H]([C@@H]1CO1)C2 | 35 ± 1 | 4 ± 1
C#CC1CO1.C1=CCC=C1 | C1=C[C@@H]2C[C@H]1C=C2[C@H]1CO1 | 19 ± 1 | -36 ± 1
C#CCC1CO1.C=CC=C | C1=CCC(CC2CO2)=CC1 | 25 ± 1 | -59 ± 1
C=CC1CO1.c1c[nH]cn1 | C1=N[C@@H]2C[C@@H]([C@@H]3CO3)[C@H]1N2 | 29 ± 1 | -7 ± 1
C1=CCC=C1.CS(=O)(=O)C1CO1 | CS1(=O)(C2CO2)OC2C=CC1C2 | 78 ± 1 | 50 ± 1
C=C/C=C/OC.c1coc(C2CO2)c1 | CO[C@@H]1C=CC[C@@H]2C=CO[C@@]21[C@@H]1CO1 | 33 ± 1 | -19 ± 1
Cc1nc(P)co1.FC1=C=NNC1 | C[C@@]12N=C(P)[C@@H](O1)[C@@]1(F)CNN=C12 | 7 ± 2 | -61 ± 1
C1=CCC=C1.O=CC1CO1 | C1=C[C@H]2C[C@@H]1O[C@H]2[C@@H]1CO1 | 18 ± 1 | -11 ± 1
C=COC.c1ccc(C2CO2)cc1 | CO[C@@H]1C[C@H]2C=C[C@]1([C@H]1CO1)C=C2 | 40 ± 1 | 5 ± 1
C#N.N#Cc1ccc(C2CO2)cc1 | C1=NC=N[C@@H]2C=C([C@@H]3CO3)C=CC=12 | 64 ± 1 | 59 ± 1